Easiest reactions found, calculated (electronic energies, gas phase; products apart; from a machine-learned potential)

From NCC/C([O-])=C/C1CO1

| product | reaction energy (kcal/mol) | barrier (kcal/mol) | kind |
|---|---|---|---|
| NCC/C(O)=C/C=C/[O-] | -17.5 ± 0.6 | 24.9 ± 0.6 |  |
| NCCC1=CC([O-])CO1 | +2.2 ± 0.7 | 30.2 ± 0.6 | [1,5] shift of a group |
| NCCC1=CC(C[O-])O1 | +30.0 ± 0.6 | 35.0 ± 0.6 |  |
| NCC/C(O)=C/[C-]1CO1 | +41.2 ± 0.6 | 42.0 ± 0.6 | [1,4] hydrogen shift |
| [CH2-]O/C=C\C(=O)CCN | +27.7 ± 0.7 | 49.2 ± 2.1 | ring opening |
| NC/C=C(O)/C=C\C[O-] | +14.6 ± 0.6 | 54.9 ± 0.7 |  |


From CC[C@@H](C)C[C@](N)(F)CSC

| product | reaction energy (kcal/mol) | barrier (kcal/mol) | kind |
|---|---|---|---|
| CCC(C)CC(=N)CSC.F | +14.3 ± 0.8 | 42.4 ± 0.8 | loss of hydrogen fluoride |
| CCC(C)CC(=N)F.CSC | +17.3 ± 0.8 | 94.7 ± 0.8 |  |
| CCC(C)C.CSCC(=N)F | +18.8 ± 0.8 | 109.4 ± 0.8 |  |


From N#CC[C@@](P)(SC=N)[C@@H](F)Cl

| product | reaction energy (kcal/mol) | barrier (kcal/mol) | kind |
|---|---|---|---|
| N#CCC(=P)C(F)Cl.NC=S | +9.6 ± 0.8 | 32.3 ± 0.8 |  |
| N#C/C=C(\P)C(F)Cl.NC=S | +9.0 ± 0.8 | 38.7 ± 0.8 |  |
| N#C/C=C(/P)C(F)Cl.NC=S | +9.1 ± 0.8 | 39.2 ± 0.8 |  |
| N#CC/C(P)=C(\F)Cl.NC=S | +11.6 ± 0.8 | 48.8 ± 0.8 |  |
| C=C=N.N=CSC(=P)C(F)Cl | +46.6 ± 0.8 | 62.7 ± 0.8 |  |
| N=CS[C@@]1([C@@H](F)Cl)C[C]NP1 | +26.6 ± 0.8 | 66.2 ± 0.8 |  |
| N=CS[C@@]1([C@@H](F)Cl)CC(=N)P1 | +9.7 ± 0.8 | 80.0 ± 0.9 |  |